Computed barriers for different R in [R]C=CO with silane (addition) (gas phase, no zero-point energy; relative to separate molecules; closed-shell steps only; lowest routes found; from a machine-learned potential)

R = trifluoromethoxy: O/C=C/OC(F)(F)F.[SiH4] → OC([SiH3])COC(F)(F)F

R,barrier / eV,reaction energy / eV
dihydroxyboryl,2.47 ± 0.09,-0.87 ± 0.02
methoxy,2.47 ± 0.02,-1.16 ± 0.02
trifluoromethoxy,2.49 ± 0.03,-1.26 ± 0.03
H,2.59 ± 0.01,-1.01 ± 0.01
tert-butyl,2.69 ± 0.02,-0.93 ± 0.02